Calculated reaction path (electronic energies, gas phase; ±2 kcal/mol)

C=C=C=C(N=C)N=O → C=C=C1CN=C1N=O (ring closure (ring of 4))

12
reactant, positions in Å
C 0.357 0.628 2.820
C 0.259 0.141 1.596
C 0.177 -0.324 0.426
C 0.041 -0.844 -0.793
N -0.736 -0.306 -1.820
C -0.638 0.941 -2.052
N 0.700 -2.111 -1.021
O 0.604 -2.499 -2.168
H 0.906 0.097 3.583
H -0.115 1.566 3.081
H 0.062 1.587 -1.521
H -1.277 1.378 -2.809

12
transition state, 34.2 kcal/mol above the reactant
C -0.051 0.721 2.563
C 0.120 0.300 1.325
C 0.258 -0.024 0.098
C 0.163 -0.930 -0.968
N -0.412 -0.343 -2.001
C -0.224 0.966 -1.665
N 0.646 -2.287 -0.894
O 0.308 -2.959 -1.846
H 0.736 0.610 3.296
H -0.985 1.169 2.874
H 0.788 1.345 -1.599
H -1.010 1.686 -1.862

12
product, 1.0 kcal/mol relative to the reactant
C 0.116 0.695 2.457
C 0.068 0.445 1.175
C 0.025 0.200 -0.104
C 0.044 -0.956 -0.996
N -0.002 -0.352 -2.140
C -0.053 0.971 -1.421
N 0.177 -2.376 -0.717
O -0.133 -3.061 -1.666
H 1.064 0.837 2.959
H -0.789 0.760 3.044
H 0.807 1.593 -1.655
H -0.984 1.499 -1.614

Bond lengths, start to saddle to product (Å; atoms in order): C3–C6 2.90, 2.08, 1.53


CCC(C)C1(N)CC1 → CC/C(C)=C(\N)CC

23
reactant, positions in Å
C 1.880 0.412 1.326
C 0.751 -0.609 1.365
C -0.521 -0.174 0.636
C -1.602 -1.239 0.776
C -0.262 0.137 -0.826
N 0.339 -0.964 -1.546
C -1.285 0.946 -1.552
C 0.057 1.558 -1.214
H 1.553 1.371 1.731
H 2.733 0.074 1.913
H 2.226 0.594 0.309
H 1.088 -1.558 0.939
H 0.491 -0.819 2.404
H -0.875 0.754 1.100
H -1.788 -1.468 1.826
H -1.289 -2.152 0.272
H -2.539 -0.910 0.328
H 1.340 -0.988 -1.392
H 0.195 -0.864 -2.541
H -2.149 1.281 -0.997
H -1.479 0.708 -2.588
H 0.090 2.311 -0.439
H 0.754 1.705 -2.026

23
transition state, 67.3 kcal/mol above the reactant
C 1.718 0.229 1.766
C 0.787 -0.886 1.306
C -0.262 -0.426 0.300
C -1.383 -1.460 0.162
C 0.238 0.140 -0.928
N 1.428 -0.150 -1.489
C -1.808 1.537 -0.650
C -0.651 1.178 -1.546
H 1.141 1.043 2.203
H 2.422 -0.129 2.516
H 2.292 0.643 0.938
H 1.364 -1.729 0.907
H 0.255 -1.287 2.170
H -0.930 0.553 0.573
H -1.923 -1.557 1.105
H -0.967 -2.436 -0.101
H -2.095 -1.173 -0.608
H 2.004 -0.884 -1.120
H 1.874 0.525 -2.087
H -1.959 2.590 -0.443
H -2.730 1.001 -0.836
H -0.030 2.026 -1.866
H -1.074 0.755 -2.466

23
product, -11.2 kcal/mol relative to the reactant
C 1.265 -0.800 2.190
C 1.075 -1.462 0.824
C -0.016 -0.816 0.011
C -1.397 -1.353 0.250
C 0.254 0.187 -0.841
N 1.567 0.665 -1.045
C -1.310 2.153 -1.010
C -0.765 0.896 -1.689
H 0.342 -0.835 2.769
H 2.044 -1.296 2.769
H 1.541 0.250 2.079
H 2.016 -1.453 0.273
H 0.822 -2.515 0.973
H -0.502 2.830 -0.733
H -1.638 -1.330 1.315
H -1.468 -2.398 -0.065
H -2.171 -0.791 -0.267
H 2.170 0.596 -0.242
H 1.588 1.602 -1.413
H -1.990 2.694 -1.667
H -1.845 1.889 -0.099
H -0.290 1.164 -2.637
H -1.585 0.227 -1.939

Bond lengths, start to saddle to product (Å; atoms in order): C3–H14 1.10, 1.22, 3.75; C5–C7 1.49, 2.49, 2.52; C7–H14 2.69, 1.80, 1.09